Substituent effects on [R]C1C(=O)NC(=O)C1C#N, computed (electronic energies, gas phase; closed-shell steps only; lowest routes found; ±0.8 kcal/mol)

R = ethyl: CC[C@H]1C(=O)NC(=O)[C@H]1C#N → CCCC(C#N)C(=O)N=C=O

| R | barrier (kcal/mol) | reaction energy (kcal/mol) |
|---|---|---|
| ethynyl | 108.4 | +13.7 |
| isopropenyl | 108.9 | +17.3 |
| ethyl | 109.4 | +18.3 |
| H | 110.3 | +16.4 |
| methoxymethyl | 113.7 | +20.6 |